Isomers by computed energy, kcal/mol (gas phase, no zero-point energy; best shapes found; ±0.7 kcal/mol)

isomer,energy
C=C(C)/C(C(=O)F)=C(/C)N,0.0
CC(=N)C(C(=O)F)=C(C)C,4.8
C=C1COC(F)/C1=C(\C)N,16.8

---

isomer,energy
CC(C)(C)C(=O)C=C=N,0.0
CC(C)(C)c1ccno1,1.2
CC1(C)CC12C=CNO2,48.2
[C-]#[N+]OC(=C)C(C)(C)C,64.9